Calculated relative energies of isomers, kcal/mol (gas phase, electronic energies; best shapes found; machine-learned potential, ±0.3 kcal/mol)

isomer,energy
C[C@@H]1OC(=O)[C@@H](C)O1,0.0
C=COC(C)C(=O)O,14.4
C=C(O)C(C)OC=O,15.3
C=C[C@@]1(O)C[C@@H](O)O1,34.3
C[C@H]1O[C@@H]2C[C@@]1(O)O2,37.2